Computed reactions and their energies (gas phase, no zero-point energy; products apart; closed-shell steps only; ±0.4 kcal/mol)

COC(C)C(=O)C(C)C
* C/C=C(\O)C(C)C.C=O, ΔE = 20.1 kcal/mol  (loss of formaldehyde)
* C/C=C(/O)C(C)C.C=O, ΔE = 21.1 kcal/mol  (loss of formaldehyde)
* COC(C)C(O)=C(C)C, ΔE = 6.9 kcal/mol  ([1,3] hydrogen shift)